Calculated relative energies of isomers, kcal/mol (gas phase, no zero-point energy; best shapes found)

| isomer | energy |
|---|---|
| CC(=O)C(O)N(C)CF | 0 |
| C/C(O)=C(\O)N(C)CF | 8 ± 1 |
| C[C@]1(O)CN(CF)[C@@H]1O | 9 ± 1 |
| CN(CF)[C@H]1O[C@@]1(C)O | 16 ± 1 |

---

| isomer | energy |
|---|---|
| CBN1CCC1Br | 0 |
| C[BH-](Br)[NH+]1C=CC1 | 9 ± 1 |
| C[BH2-][N+]1=C(Br)CC1 | 35 ± 1 |
| C[BH2-][N+]1=CCC1Br | 39 ± 1 |

---

| isomer | energy |
|---|---|
| O=C=CC1=COSC1 | 0 |
| O=C=C=C1COSC1 | 16 ± 1 |
| OC#CC1=COSC1 | 29 ± 1 |
| C=C(C#C[O-])C[S+]=O | 44 ± 2 |

---

| isomer | energy |
|---|---|
| CC1=NSC(=O)C1(C)O | 0 |
| COc1c(C)nsc1O | 14 ± 1 |
| C=C1NSC(O)=C1OC | 41 ± 1 |
| COc1c(C)n[sH+]c1[O-] | 48 ± 1 |

---

| isomer | energy |
|---|---|
| CN[C@H]1SN=CN[C@@H]1OC | 0 |
| C/N=C/C(N/C=N\S)OC | 19 ± 1 |
| C/N=C/C(NCN=S)OC | 42 ± 2 |

---

| isomer | energy |
|---|---|
| CC/N=N/COP=O | 0 |
| CC[N+]1=NCOP1[O-] | 0 |
| CCn1nco[pH]o1 | 44 ± 1 |

---

| isomer | energy |
|---|---|
| CC[C@H](CCl)[C@@H](C=O)CF | 0 |
| CCC(CCl)/C(=C\F)CO | 10 ± 1 |
| CC[C@H](CCl)[C@@H]1[C@H](O)[C@H]1F | 18 ± 1 |
| CC[C@H](CCl)[C@@]1(CF)CO1 | 19 ± 1 |
| CC[C@H](CCl)[C@]1(CF)CO1 | 19 ± 1 |

---

| isomer | energy |
|---|---|
| CC[C@H]1CCC[C@H]1C | 0 |
| C=CC(CC)CCC | 16 ± 1 |
| C=CCCCCCC | 17 ± 1 |

---

| isomer | energy |
|---|---|
| CC=C=CC(=O)CCO | 0 |
| CC#CC(C=O)CCO | 10 ± 1 |
| C[C@H]1OCC[C@H]2OC=C12 | 13 ± 1 |
| C=C=C=CC(O)CCO | 27 ± 1 |
| CC#C[C@H]1O[C@@H]1CCO | 30 ± 1 |
| CC#C[CH-]/[O+]=C\CCO | 70 ± 1 |

---

| isomer | energy |
|---|---|
| CCC1=CCPCN1 | 0 |
| CC/C=C1/CPCN1 | 3 ± 1 |
| CCC#CCPCN | 31 ± 1 |